Calculated reactions, lowest barriers found (electronic energies, gas phase; relative to the pair in contact; products in contact; from a machine-learned potential)

reaction, barrier, reaction energy (kJ/mol)
C=C=O.[C-]#N >> C#C[O-].C#N  35 ± 1  24 ± 1
C=C=O.[C-]#N >> C#C[O-].[C-]#[NH+]  87 ± 2  53 ± 1
C=C=O.[C-]#N >> O=C1C[C-]=N1  138 ± 2  110 ± 2
C=C=O.[C-]#N >> C=[C-]OC#N  226 ± 2  139 ± 2
CN(C)/C=C/[SiH3].C[O-] >> CN(C)/C=[C-]/[SiH3].CO  23 ± 2  15 ± 2
CN(C)/C=C/[SiH3].C[O-] >> CN(C)/[C-]=C/[SiH3].CO  28 ± 2  25 ± 2
CN(C)/C=C/[SiH3].C[O-] >> COC([CH-][SiH3])N(C)C  39 ± 2  9 ± 2
C#C/C=C/N(C)C.C[O-] >> C#C/C=[C-]/N(C)C.CO  31 ± 3  29 ± 3
C#C/C=C/N(C)C.C[O-] >> CO/C=[C-]\C=C\N(C)C  78 ± 3  26 ± 3
CC(=O)[O-].CC(C)(C)C=C=O >> CC(=O)O/C([O-])=C/C(C)(C)C  21 ± 2  -5 ± 2
CC(=O)[O-].CC(C)(C)C=C=O >> CC(=O)O.CC(C)(C)C#C[O-]  43 ± 2  36 ± 2
CC(=O)[O-].CC(C)(C)C=C=O >> CC(=O)OC([C-]=O)C(C)(C)C  190 ± 3  161 ± 2
O=C=Cc1cccs1.[NH4+] >> N.O=C=CC1=[S+]CC=C1  48 ± 3  11 ± 3
O=C=Cc1cccs1.[NH4+] >> [NH3+]/C(O)=C\c1cccs1  189 ± 3  -10 ± 3
O=C=CC1CCC1.[C-]#N >> C#N.[O-]C#CC1CCC1  44 ± 3  33 ± 3
O=C=C[SiH3].[C-]#N >> [C-]#[NH+].[O-]C#C[SiH3]  21 ± 2  14 ± 2
CC#[O+].O=C=CCC(=O)O >> CC(=O)OC1=CCC(=[OH+])O1  36 ± 2  -39 ± 2
CC#[O+].O=C=CCC(=O)O >> C=C=O.O=C(O)CCC#[O+]  90 ± 2  41 ± 2